Calculated barriers (electronic energies, gas phase; closed-shell steps only; machine-learned potential)

reaction, barrier (kJ/mol)
C=C(CC)C(C)CCl>>C=C(C)C(=C)CC.Cl,242 ± 2
C=C(CC)C(C)CCl>>C=C(CC)CC(C)Cl,280 ± 2
C=C(CC)C(C)CCl>>CC[C@]1(C)C[C@H]1CCl,343 ± 2
C=C(CC)C(C)CCl>>C=CCC.C=CCCl,354 ± 9
ClC1=C[C@H]2N[C@H]2C1>>ClC1=C[CH-][NH+]=CC1,186 ± 9
ClC1=C[C@H]2N[C@H]2C1>>C=C(Cl)/C=C\C=N,193 ± 9
ClC1=C[C@H]2N[C@H]2C1>>ClC1=CCNC=C1,248 ± 2
ClC1=C[C@H]2N[C@H]2C1>>NC1C=CC(Cl)=C1,251 ± 2
ClC1=C[C@H]2N[C@H]2C1>>ClC1C=CN=CC1,294 ± 3
ClC1=C[C@H]2N[C@H]2C1>>N=C1C=CC(Cl)C1,329 ± 9
C[C@]12C=C(F)[C@H]1C2>>CC1=CC(F)=CC1,126 ± 9
C[C@]12C=C(F)[C@H]1C2>>C=C1CC=C(F)C1,273 ± 2
C[C@]12C=C(F)[C@H]1C2>>C=C1C(C)=CC1F,273 ± 2
C[C@]12C=C(F)[C@H]1C2>>CC1=CC=C(F)C1,300 ± 2
CC1(CN=C=NN)OO1>>CC1([O-])CN=C(N=[NH2+])O1,97 ± 3
CC1(CN=C=NN)OO1>>CC(=O)OCN=C=NN,122 ± 9
CC1(CN=C=NN)OO1>>COC(=O)CN=C=NN,131 ± 9
CC1(CN=C=NN)OO1>>C=C(CN=C=NN)OO,278 ± 3
[BH3-][O+]1CC1c1cccs1>>BOC(C)c1cccs1,178 ± 3
[BH3-][O+]1CC1c1cccs1>>BO.C=Cc1cccs1,181 ± 3
CCC=C=C=[S+][BH2-]C=O>>CCC=C=C1[O+]=C[BH2-]S1,13 ± 3
CCC=C=C=[S+][BH2-]C=O>>C#C/C=[S+]\[BH2-]C=O.C=C,247 ± 3
C=CC#CC1CS1>>C1=C=CCSCC=1,210 ± 9
C=CC#CC1CS1>>CC=C=C=C1CS1,307 ± 2
C=CC#CC1CS1>>C=CC=C=CC=S,393 ± 9
NC1=NN=CC([SiH3])C1>>N=C1CC([SiH3])C=NN1,183 ± 2
NC1=NN=CC([SiH3])C1>>N[C@H]1C[C@@H]2[SiH2][C@@H]2N=N1,217 ± 2
NC1=NN=CC([SiH3])C1>>NC1=CC([SiH3])CN=N1,228 ± 2
NC1=NN=CC([SiH3])C1>>N[C@H]1C[C@H]2C=NN1[SiH2]2,246 ± 2
NC1=NN=CC([SiH3])C1>>N[C@]12C[C@H](CN=N1)[SiH2]2,252 ± 2
NC1=NN=CC([SiH3])C1>>N[C@H]1N=N[C@H]2[C@@H]([SiH3])[C@H]21,301 ± 2
NC1=NN=CC([SiH3])C1>>NC1=NN[C]C([SiH3])C1,317 ± 2
NC1=NN=CC([SiH3])C1>>N=C1CC([SiH3])CN=N1,330 ± 3
NC1=NN=CC([SiH3])C1>>CC([SiH3])/C=N\N=C=N,421 ± 2
C[C@H]1B[C@H]1C(F)=C=O>>C/C=[BH-]/C=C(/F)C#[O+],22 ± 2
C[C@H]1B[C@H]1C(F)=C=O>>CC1BC(=O)C(F)=C1,42 ± 2
C[C@H]1B[C@H]1C(F)=C=O>>CC(BF)C=C=C=O,66 ± 2
C[C@H]1B[C@H]1C(F)=C=O>>CC1BO[C]C(F)=C1,83 ± 3
C[C@H]1B[C@H]1C(F)=C=O>>C=CB/C=C(\F)C=O,137 ± 2
BCOC1NC1=C>>BN1C(=C)C1OC,213 ± 2
BCOC1NC1=C>>OC[BH2-]CC1=[N+]=C1,261 ± 2
BCOC1NC1=C>>BCO.C=C1C=N1,268 ± 2
CCCC#CN(P)C#CO>>CCCC#CN([PH-])C=C=[OH+],189 ± 3
CCCC#CN(P)C#CO>>CCC=C=C=[N+](P)/[C-]=C/O,221 ± 3
CCCC#CN(P)C#CO>>CCCC#C[N+](P)=C=C[O-],234 ± 3
C[Si@H]1C=CCC[Si@H]1C>>C[Si@@H]1CC[C@@H]2C[Si@@]21C,274 ± 9